Isomers, calculated energies in kJ/mol (gas phase, no zero-point energy; best shapes found; from a machine-learned potential)

CC1=C(C)[C@H](C)O[C@@H]1O  0
C/C(C=O)=C(\C)C(C)O  42 ± 2
C[C@H]1[C@H](C)O[C@@H]2O[C@@]21C  61 ± 2
C=C/C(C)=C(/C)C(O)O  68 ± 2
C/C=C(\C)[C@]1(C)O[C@@H]1O  95 ± 2

FC(=S=S)C1CO1  0
[O-]C(=C=[S+]S)CF  7 ± 2
F/C(SS)=C1\CO1  15 ± 2
C=C([O-])/C(F)=[S+]/S  32 ± 9

CCC(CN)C(=N)N  0
CCC(CN)=C(N)N  44 ± 2
CCC1CNC1(N)N  72 ± 2

CCCC(C)/C(O)=N\C=C\N  0
CCCC(C)/C(O)=N/CC=N  17 ± 3
CCC/C(C)=C(\O)N1CC1N  116 ± 3

CCc1cc(C)oc(=N)n1  0
C=C1C=C(CC)NC(=N)O1  16 ± 3
CC/C(=C/C(C)=O)N=C=N  52 ± 3
C/C=C(\C=C(/C)[O-])N=C=[NH2+]  318 ± 9

CN[C@H](S)C1=C[C@H](O)NS1  0
CNC(S)C(=S)/C=C\NO  131 ± 3
CNC(S)C(=S)/C=C/NO  146 ± 3
CN[C@H](S)C1=C[C@H](NO)S1  178 ± 3
C[NH2+][C@H]([S-])C1=C[C@H](NO)S1  252 ± 3